[4+2] cycloaddition, calculated (gas phase, no zero-point energy; relative to separate molecules; closed-shell steps only; ±4 kJ/mol)

reaction energy, barrier in kJ/mol
C=C(C)OC#N.O=C/N=C\CCl>>C[C@@]1(OC#N)COC=N[C@@H]1CCl  -127  132
C#C/C(F)=C/N.C=C(C)C=C=N>>C[C@@]1(C=C=N)CC=C=C(F)[C@@H]1N  -39  103
Cc1csc(Br)c1.O=c1ccc(=O)so1>>CC1=CS[C@@]2(Br)[C@@H]1OC1=C[C@H]2C(=O)SO1  192  260
COC#CC#N.O=C(Br)C(O)F>>COC1=C=C=N[C@@](Br)([C@@H](O)F)O1  106  161
COC#CC#N.O=C(Br)C(O)F>>COC1=C=C=N[C@@](Br)([C@H](O)F)O1  112  166
CPCC=O.S=C1C=C1>>CPC[C@@H]1OSC2=C[C@H]21  48  155
C=CC#CC#N.S=C1CCP1>>N#CC1=C=CCSC12CCP2  -80  83
C=CC#CC#N.S=C1CCP1>>N#CC1=C=CCC2(CCP2)S1  -79  80
C/C=C/SSC.C/N=C(\O)C12[CH-][S+]1O2>>CSSC1C(C)C2[S+]3OC23[C-](O)N1C  -96  121
C=CC(F)SC.O=C/C(Cl)=C/C1=NOO1>>CS[C@@H](F)[C@H]1COC=C(Cl)[C@@H]1C1=NOO1  -113  123